Computed barriers and reaction energies (gas phase, electronic energies; relative to separate molecules; products apart, ions in contact; machine-learned potential)

FC1C(N=[CH2:1])=[CH:2]1.S=C1C[C-:3]2[S+:4]3O[C:5]123>>F[C@H]1C2=N[CH2:1][C@@:3]34CC(=S)[C@@:5]3(O[S:4]4)[C@H:2]21
broken S4–C5; formed C1–C3, C2–C5
Ea = 6.5 ± 0.9 kcal/mol, energy change -69.1 ± 0.9 kcal/mol

C1[C-]2[S+]3OC23[C:4]1=[S:3].FC1C(N=[CH2:1])=[CH:2]1>>FC1C2=N[CH2:1][C:4]3(C[C-]4[S+]5OC453)[S:3][CH:2]21
formed C1–C4, C2–S3
Ea = 17.0 ± 0.9 kcal/mol, energy change -36.0 ± 0.9 kcal/mol

C1[C-]2[S+]3OC23[C:4]1=[S:3].C=NC1=[CH:1][CH:2]1F>>C=NC1=[C:2](F)[CH:1]1[S:3][CH:4]1C[C-]2[S+]3OC231
broken C2–H5; formed C1–S3, H5–C4
Ea = 31.3 ± 0.9 kcal/mol, energy change -4.7 ± 0.9 kcal/mol

C1[C-]2[S+]3OC23[C:4]1=[S:3].C=N[C:1]1=C[CH:2]1F>>C=N[C:1]1([S:3][CH:4]2C[C-]3[S+]4OC342)C=[C:2]1F
broken C2–H5; formed C1–S3, H5–C4
Ea = 35.3 ± 0.9 kcal/mol, energy change -6.5 ± 0.9 kcal/mol

C=NC=[C:1]=NN.S[CH:2]1CONS1>>C=N/C=[CH:1]/[N-]N.[SH+]=[C:2]1CONS1
broken C2–H3; formed C1–H3
Ea = 36.8 ± 2.2 kcal/mol, energy change 19.8 ± 2.2 kcal/mol

NN=C=CN=[CH2:1].S[CH:2]1CONS1>>NN=C=C[N-][CH3:1].[SH+]=[C:2]1CONS1
broken C2–H3; formed C1–H3
Ea = 41.9 ± 2.2 kcal/mol, energy change 37.0 ± 2.2 kcal/mol

NN=[C:2]=CN=[CH2:1].S[CH:3]1CONS1>>N/N=[C:2](\C=N/[CH3:1])[C:3]1(S)CONS1
broken C3–H4; formed C1–H4, C2–C3
Ea = 43.1 ± 2.2 kcal/mol, energy change -38.1 ± 0.8 kcal/mol

NN=[C:2]=CN=[CH2:1].SC1SNO[CH2:3]1>>N/N=[C:2](\C=N/[CH3:1])[C@@H:3]1ONS[C@@H]1S
broken C3–H4; formed C1–H4, C2–C3
Ea = 54.8 ± 0.9 kcal/mol, energy change -38.1 ± 0.8 kcal/mol

CC(C#N)C(=C=C=[CH:2]F)N=[CH2:1]>>C[C@H](C#N)C1=N[CH2:1][C@H:2](F)C#C1
formed C1–C2
Ea = 32.4 ± 0.8 kcal/mol, energy change 6.1 ± 0.8 kcal/mol

C=NC(=C=C=[CH:1]F)[CH:2](C)C#N>>C=N/C(C#C[CH2:1]F)=[C:2](\C)C#N
broken C2–H3; formed C1–H3
Ea = 54.7 ± 0.8 kcal/mol, energy change -14.7 ± 0.8 kcal/mol

N#C[CH:3]([C:2](=C=C=CF)N=[CH2:1])[CH3:4]>>FC=C=C=[C:2]=N[CH3:1].N#C[CH:3]=[CH2:4]
broken C2–C3, C4–H5; formed C1–H5
Ea = 64.5 ± 0.8 kcal/mol, energy change 32.2 ± 0.8 kcal/mol

C=N[C:1](=C=C=[CH:2]F)C(C#N)[CH3:3]>>C=N[C@:1]1(C#C[CH2:2]F)[C@@H](C#N)[CH2:3]1
broken C3–H4; formed C1–C3, C2–H4
Ea = 73.8 ± 0.8 kcal/mol, energy change -2.1 ± 0.8 kcal/mol

CN1N[CH2:2][SiH2:3]1.COSC#[C:1]C>>COS[C][C:1]1(C)[CH2:2]NN(C)[SiH2:3]1
broken C2–Si3; formed C1–C2, C1–Si3
Ea = 23.6 ± 0.8 kcal/mol, energy change -33.5 ± 0.8 kcal/mol

CN1NC[SiH2:3]1.COS[C:2]#[C:1]C>>COS/[CH:2]=[C:1](\C)[SiH:3]1CNN1C
broken Si3–H4; formed C1–Si3, C2–H4
Ea = 27.6 ± 0.8 kcal/mol, energy change -48.1 ± 0.8 kcal/mol

C=C(C(C)C)[C:2](C[PH2:3])=[CH2:1]>>C=C(C(C)C)[C:2]1([CH3:1])C[PH:3]1
broken P3–H4; formed C1–H4, C2–P3
Ea = 52.7 ± 0.7 kcal/mol, energy change -3.2 ± 0.6 kcal/mol

C=C(CP)[C:1](C(C)[CH3:3])=[CH2:2]>>C=C(CP)[C@:1]1([CH3:2])[C@@H](C)[CH2:3]1
broken C3–H4; formed C1–C3, C2–H4
Ea = 77.2 ± 2.1 kcal/mol, energy change 7.7 ± 0.6 kcal/mol

C=C(C[PH2:1])[C:2](C(C)C)=[CH2:3]>>C=C1C[PH:1][CH2:3][CH:2]1C(C)C
broken P1–H4; formed P1–C3, C2–H4
Ea = 77.2 ± 0.6 kcal/mol, energy change -19.2 ± 0.6 kcal/mol

COC1=[CH:1]CC[CH2:2][O:3][NH:4]1>>COC([CH2:1]CC[CH:2]=[O:3])=[NH:4]
broken C2–H5, O3–N4; formed C1–H5
Ea = 32.7 ± 0.7 kcal/mol, energy change -47.9 ± 0.6 kcal/mol

COC1=[CH:1]CCC[O:2][NH:3]1>>COC([CH:1]1CCC[O:2]1)=[NH:3]
broken O2–N3; formed C1–O2
Ea = 41.1 ± 2.1 kcal/mol, energy change -47.2 ± 0.6 kcal/mol

C[O:1][C:2]1=CCCCO[NH:3]1>>C1=[C:2]=[N:3]OCCC1.C[OH:1]
broken O1–C2, N3–H4; formed O1–H4
Ea = 65.1 ± 0.6 kcal/mol, energy change 43.4 ± 0.6 kcal/mol

COC1=C[CH2:1][CH2:2]CO[NH:3]1>>CO/C(C=[CH2:1])=[N:3]/OC[CH3:2]
broken C1–C2, N3–H4; formed C2–H4
Ea = 80.9 ± 0.6 kcal/mol, energy change 0.2 ± 0.6 kcal/mol